Isomers by computed energy, kcal/mol (gas phase, no zero-point energy; best shapes found)

C=CC1=CC(=O)CC1  0.0
C=C=C1CCC(=O)C1  21.9 ± 0.3
C=C1CC(=C)C(=C)O1  23.2 ± 0.3
C=C=C1C=C(O)CC1  28.3 ± 0.3
C=C=C1CC=C(O)C1  32.3 ± 0.3
C=C[C@@]12CC(=O)[C@@H]1C2  34.4 ± 0.3
C=C=C(C=C=O)CC  40.3 ± 0.3

CON1[C]C=CC=CC1  0.0
C=C[C@H]1[C@H]2/C(=N/OC)[C@@H]12  19.3 ± 0.7
CON1CC=CC2C=C21  25.1 ± 0.7

C=C1CCC(=O)C1CC(C)=O  0.0
CC(=O)CCC1=CCC=CO1  13.4 ± 0.5
C#CCCC(=O)CCC(C)=O  28.8 ± 0.5
C=C1CC1C(=O)CCC(C)=O  32.7 ± 0.5
C#CCCC1(O)CC=C(C)O1  36.4 ± 0.5
C#CC/C=C1/CCC(C)(O)O1  36.6 ± 0.5
C#CCCC1(O)CCC(=C)O1  36.8 ± 0.5
C#CCC/C(O)=C/CC(C)=O  37.9 ± 0.5
C#CC/C=C(\O)CCC(C)=O  38.9 ± 0.5
CC(=O)CCC1CC=C=CO1  59.7 ± 0.5

CPC1CCCO1  0.0
C[C@@H]1C[C@@H](O)P1C  2.3 ± 0.5
C=CCC(O)PC  8.7 ± 0.5

CSCC(=O)Cc1ccc(N)cc1  0.0
CSCC(=O)CC1=CCC(=N)C=C1  28.4 ± 0.9
CSCC(=O)CC1=CCC(N)=C=C1  71.3 ± 0.9

CS(=O)(=O)CC(=O)Cc1ccncc1  0.0
CS(=O)(=O)/C=C(\O)Cc1ccncc1  3.2 ± 1.0
CS(=O)(=O)C/C(O)=C\c1ccncc1  7.2 ± 1.0
CS(=O)(=O)CC(=O)/C=C1/C=CN=CC1  25.1 ± 1.0
C=S(=O)(O)CC(=O)Cc1ccncc1  45.8 ± 1.0

COC1=NC=C(C)C1  0.0
[C-]#[N+][C@]1(OC)C[C@H]1C  40.1 ± 0.6
CO[C@@]12C[C@]1(C)C=N2  57.2 ± 0.6

C=C/N=C(/Cl)OC(C)=O  0.0
C=COC/C=N\C(=O)Cl  14.6 ± 0.6
C=C1OCCN=C(Cl)O1  18.7 ± 0.6
C=C/N=C(/Cl)OC(=C)O  24.4 ± 0.6
C#COCC/N=C(\O)Cl  51.5 ± 0.6

CC1=C(C)C(C)(Br)C1  0.0
C=C(C)/C(C)=C(/C)Br  1.9 ± 0.6
C=C(Br)C(C)=C(C)C  2.0 ± 0.6

CC(=O)OCC(=O)COC(F)(F)F  0.0
CC(=O)OC/C(O)=C/OC(F)(F)F  7.8 ± 0.9
CC(=O)OC/C(O)=C\OC(F)(F)F  8.0 ± 0.9
CC(=O)O/C=C(/O)COC(F)(F)F  11.1 ± 0.9
CC1(O)OC=C(COC(F)(F)F)O1  15.1 ± 0.9
C=C1OCC(O)(COC(F)(F)F)O1  20.1 ± 0.9
C=C(O)OCC(=O)COC(F)(F)F  28.8 ± 0.9